Computed reactant, transition state and product (electronic energies, gas phase; machine-learned potential, ±0.8 kcal/mol)

C=C=C(OC)[C@@]1(N)CC[C@@H]1C → C=O.CC#C[C@@]1(N)CC[C@@H]1C (loss of formaldehyde)

Reactant (Å):
C -0.93 1.75 2.50
C -0.84 0.79 1.61
C -0.69 -0.14 0.70
O -0.92 -1.48 0.90
C -1.36 -1.81 2.21
C -0.22 0.10 -0.72
N -1.17 -0.41 -1.70
C 0.25 1.54 -0.96
C 1.69 1.10 -0.63
C 1.26 -0.37 -0.87
C 1.61 -0.88 -2.25
H -1.85 2.30 2.64
H -0.09 2.03 3.12
H -1.50 -2.89 2.22
H -0.61 -1.52 2.95
H -2.30 -1.31 2.44
H -1.99 0.17 -1.71
H -1.47 -1.34 -1.43
H -0.20 2.32 -0.35
H 0.13 1.78 -2.02
H 1.95 1.30 0.41
H 2.48 1.47 -1.28
H 1.58 -1.08 -0.11
H 1.29 -0.17 -3.02
H 2.69 -1.01 -2.33
H 1.13 -1.83 -2.46

Transition state (Å), 50.8 kcal/mol above it:
C -1.42 0.77 2.86
C -0.98 1.02 1.57
C -0.63 0.35 0.56
O -0.79 -1.40 0.96
C -1.20 -1.73 2.15
C -0.16 0.31 -0.83
N -1.10 -0.34 -1.73
C 0.35 1.70 -1.28
C 1.77 1.28 -0.85
C 1.32 -0.20 -0.88
C 1.68 -0.91 -2.17
H -2.46 0.99 3.10
H -0.74 0.96 3.68
H -2.20 -2.15 2.23
H -0.45 -2.15 2.82
H -1.42 -0.57 2.81
H -1.92 0.24 -1.82
H -1.40 -1.21 -1.32
H -0.10 2.56 -0.80
H 0.26 1.78 -2.36
H 2.01 1.62 0.15
H 2.59 1.55 -1.52
H 1.61 -0.80 -0.02
H 1.39 -0.32 -3.04
H 2.76 -1.07 -2.21
H 1.19 -1.87 -2.24

Product (Å), at 6.6 kcal/mol:
C -1.58 0.80 3.16
C -1.09 0.67 1.79
C -0.69 0.57 0.65
O -0.57 -2.80 0.11
C -0.82 -2.47 1.24
C -0.21 0.45 -0.73
N -1.14 -0.20 -1.63
C 0.35 1.81 -1.23
C 1.75 1.38 -0.77
C 1.26 -0.09 -0.76
C 1.62 -0.85 -2.02
H -2.52 1.33 3.19
H -0.86 1.34 3.77
H -1.84 -2.21 1.55
H -0.04 -2.41 2.01
H -1.73 -0.18 3.62
H -2.03 0.29 -1.61
H -1.32 -1.15 -1.31
H -0.08 2.71 -0.79
H 0.27 1.85 -2.31
H 1.98 1.74 0.23
H 2.59 1.60 -1.43
H 1.53 -0.67 0.12
H 1.34 -0.29 -2.91
H 2.69 -1.03 -2.04
H 1.10 -1.81 -2.06

Bond lengths, start to saddle to product (Å; atoms in order): C3–O4 1.37, 1.80, 3.41; C5–H16 1.09, 1.36, 3.42; C1–H16 3.35, 1.33, 1.09